Loss of hydrogen chloride: 10 computed examples (electronic energies, gas phase; products apart; closed-shell steps only; ±2 kJ/mol)

(barrier, reaction energy; kJ/mol)
- C=CC1=NOCC1Cl → C=Cc1ccon1.Cl: 208, -13
- CCC(Cl)(Cl)C(=O)C#N → C/C=C(\Cl)C(=O)C#N.Cl: 243, +40
- CCC(F)(Cl)CON → CC/C(F)=C/ON.Cl: 241, +89
- C[C@](Cl)(CN)[C@](C)(F)CO → C/C(=C\N)C(C)(F)CO.Cl: 226, +55
- N[C@@]1(Cl)C[C@H]1O → Cl.N=C1CC1O: 179, +128
- C/C=N/CCC(Cl)CCl → C/C=N/C/C=C/CCl.Cl: 261, +88
- C[C@@]1(NN)C[C@]1(N)Cl → CC1(NN)CC1=N.Cl: 178, +127
- ClC1CC12CC2 → C1=CC12CC2.Cl: 324, +189
- CCC(O)C(=S)Cl → CCC(O)=C=S.Cl: 227, +115
- N[C@@]1(Cl)C[C@H]1O → C=C(N)C=O.Cl: 189, -28